Computed reactions, easiest found (gas phase, no zero-point energy; products apart; closed-shell steps only; machine-learned potential, ±0.6 kcal/mol)

**CCCC(C)(F)CC**

| product | barrier (kcal/mol) | reaction energy (kcal/mol) |
|---|---|---|
| C=C(CC)CCC.F | 56.4 | 17.8 |
| CC/C=C(\C)CC.F | 58.4 | 17.1 |
| C/C=C(\C)CCC.F | 59.0 | 16.6 |
| CC/C=C(/C)CC.F | 60.2 | 17.0 |

**CC1(/C(F)=N\O)CO1**

| product | barrier (kcal/mol) | reaction energy (kcal/mol) |
|---|---|---|
| C/C(CO)=C(\F)N=O | 33.2 | 2.1 |
| C=C(CO)/C(F)=N\O | 62.7 | -11.9 |
| CO/C(C)=C(\F)N=O | 66.6 | 7.7 |
| C[C@@]1([C@H](F)N=O)CO1 | 78.2 | 15.3 |